Lowest calculated barriers found (gas phase, electronic energies; products apart; closed-shell steps only)

reaction, barrier, reaction energy (kJ/mol)
CN1CC[C@@]12C(=O)[C@@H]2N>>CN1CC/C1=C\N.[C-]#[O+]  125 ± 3  -110 ± 3
COC(C)(C)OCO>>C=O.COC(C)(C)O  199 ± 1  63 ± 1
COC(C)(C)OCO>>C=C(C)OC.OCO  263 ± 1  77 ± 1
COC(C)(C)OCO>>C=C(C)OCO.CO  284 ± 1  93 ± 1
COC(C)(C)OCO>>CC(C)=O.COCO  319 ± 1  34 ± 1
COC(C)(C)OCO>>COCOC(C)(C)O  339 ± 2  -6 ± 1
COC(C)(C)OCO>>COC(C)(C)OC=O.[H][H]  366 ± 1  54 ± 1
CC1COC2=C1BNN2>>C[C@@H]1CO[C@@H]2N=[NH+][BH-]=C12  212 ± 3  167 ± 3
CC1COC2=C1BNN2>>C[C@@H]1CO[C@H]2N=[NH+][BH-]=C12  213 ± 3  168 ± 3
CC1COC2=C1BNN2>>CC(C)=C1BNNC1=O  222 ± 3  -59 ± 3
CC1COC2=C1BNN2>>CC1COC(=N)C1=BN  313 ± 3  -19 ± 3
CC1COC2=C1BNN2>>CC1C[OH+]c2n[nH][bH-]c21  326 ± 3  226 ± 3
C[C@@]12C[C@@H](C=N1)N2>>CC1=N[C@@H]2C[C@@H]2N1  162 ± 2  -92 ± 2
C[C@@]12C[C@@H](C=N1)N2>>CC1=N[C@H]2N[C@H]2C1  165 ± 9  -68 ± 2
C[C@@]12C[C@@H](C=N1)N2>>CC12CN1C=CN2  168 ± 9  -17 ± 2
C[C@@]12C[C@@H](C=N1)N2>>C=C1CC(C=N)N1  269 ± 2  -14 ± 2
C[C@@]12C[C@@H](C=N1)N2>>C/N=C1\CCC=N1  347 ± 9  -112 ± 2
C[C@@]12C[C@@H](C=N1)N2>>C[C@@]12C[C@H]3[C@@H](N1)N32  364 ± 9  84 ± 2